Loss of bromide, calculated (gas phase, electronic energies; products in contact; closed-shell steps only; machine-learned potential)

(barrier, reaction energy; kJ/mol)
CCN1SCC1OBr → CC/N=[S+]/CC=O.[Br-]: 122 ± 9, +38 ± 9
CC(C)/C(N)=C/CCBr → CC(C)C(=[NH2+])C1CC1.[Br-]: 158 ± 3, +38 ± 3
CCN1SCC1OBr → C=[S+]N(C=O)CC.[Br-]: 166 ± 9, +28 ± 9
C[C@H]1CSC[C@@]1(C)Br → CC1=C(C)C[SH+]C1.[Br-]: 292 ± 2, +137 ± 3
C=C(CC)CN(C)CBr → C=C1C[NH+](C)CC1C.[Br-]: 336 ± 3, +18 ± 3